Lowest calculated barriers found (gas phase, no zero-point energy; closed-shell steps only; from a machine-learned potential)

From C=C(C)C(Cl)(COC)SC

| product | barrier (eV) | reaction energy (eV) | kind |
|---|---|---|---|
| C=C(C)C(C)(COC)SCl | 2.54 ± 0.03 | -0.02 ± 0.03 |  |
| C=C(C)C(Cl)(CO)SCC | 4.29 ± 0.09 | -0.56 ± 0.03 |  |

From C1NN[C@@H]2COC[C@@H]1N2

| product | barrier (eV) | reaction energy (eV) | kind |
|---|---|---|---|
| [NH-]NCC1COCC=[NH+]1 | 1.19 ± 0.03 | 0.10 ± 0.09 | ring opening |
| C=C1CNNC(CO)N1 | 1.97 ± 0.03 | -2.37 ± 0.03 |  |
| [CH-]1OC[C@H]2NNC[C@H]1[NH2+]2 | 3.41 ± 0.03 | 3.04 ± 0.03 | hydrogen shift |